Computed reactant, transition state and product (gas phase, electronic energies; from a machine-learned potential, ±0.6 kcal/mol)

CC1(Cl)NCCC1=O → CC1=NCCC1=O.Cl (loss of hydrogen chloride)

16
reactant, positions in Å
C -0.53 -1.21 1.65
C -0.16 -0.63 0.32
Cl -0.26 -2.02 -0.95
N 1.07 0.04 0.26
C 1.12 0.82 -0.99
C -0.31 1.35 -1.12
C -1.13 0.40 -0.27
O -2.31 0.45 -0.04
H 0.18 -2.00 1.93
H -1.53 -1.63 1.61
H -0.50 -0.42 2.40
H 1.87 -0.53 0.44
H 1.86 1.61 -0.90
H 1.37 0.18 -1.84
H -0.41 2.35 -0.70
H -0.68 1.36 -2.14

16
transition state, 21.2 kcal/mol above the reactant
C -0.56 -1.22 1.68
C -0.17 -0.24 0.66
Cl 0.35 -2.32 -1.38
N 0.99 -0.08 0.16
C 1.07 0.82 -1.00
C -0.33 1.40 -1.11
C -1.11 0.73 -0.00
O -2.25 0.90 0.34
H 0.28 -1.85 1.97
H -1.34 -1.85 1.25
H -0.97 -0.70 2.55
H 1.70 -0.80 0.28
H 1.85 1.56 -0.82
H 1.33 0.17 -1.84
H -0.37 2.48 -0.99
H -0.80 1.14 -2.06

16
product, 3.3 kcal/mol relative to the reactant
C -0.71 -1.21 1.53
C -0.35 -0.25 0.46
Cl 2.76 -2.62 0.15
N 0.72 -0.30 -0.24
C 0.77 0.80 -1.22
C -0.52 1.61 -1.06
C -1.23 0.90 0.08
O -2.29 1.18 0.59
H 0.08 -1.95 1.68
H -1.64 -1.72 1.27
H -0.90 -0.68 2.46
H 1.93 -1.61 -0.05
H 1.66 1.38 -1.02
H 0.88 0.36 -2.21
H -0.35 2.65 -0.80
H -1.15 1.58 -1.95

Bond lengths, start to saddle to product (Å; atoms in order): C2-Cl3 1.88, 2.95, 3.91; N4-H12 1.01, 1.02, 1.79; Cl3-H12 2.95, 2.62, 1.32